Addition, calculated barrier and reaction energy (gas phase, electronic energies; relative to separate molecules; closed-shell steps only; machine-learned potential)

(barrier, reaction energy; kJ/mol)
- CS.NC(=O)/C=C/CCl → NC(=O)CC(CS)CCl: 323 ± 3, -106 ± 3
- COC(=O)/C=C/CCl.[SiH4] → COC(O)([SiH3])/C=C/CCl: 278 ± 9, 21 ± 3
- C#N.CS/C=C\CCl → CSC(C=N)/C=C/Cl: 163 ± 2, -31 ± 2
- C=CO.CO/C=C/CCl → COC(CC=O)CCCl: 116 ± 3, -118 ± 3
- C=CC=C.OC/C=C/CCl → C=CCCOC/C=C/CCl: 240 ± 3, -51 ± 3
- C=CN(C)C.ClC/C=C\Br → CN(C)CCC(Br)/C=C/Cl: 155 ± 3, -93 ± 3